Calculated reactions, lowest barriers found (electronic energies, gas phase; reactants and products apart; ±0.5 kcal/mol)

reaction, barrier, reaction energy (kcal/mol)
O=C(Br)C1=CC1S>>O=C=C(Br)/C=C\S  27.8  -19.9
O=C(Br)C1=CC1S>>OC(Br)=C=CC=S  30.0  -2.2
O=C(Br)C1=CC1S>>C=C(C=S)C(=O)Br  36.8  -35.1
O=C(Br)C1=CC1S>>Br.O=C=C1C=C1S  48.2  +40.8
O=C(O)C12[CH-][S+]1O2.ON1CC=C1Cl>>O=C(OC1(Cl)CCN1O)C12[CH-][S+]1O2  17.4  -25.5
O=C(O)C12[CH-][S+]1O2.ON1CC=C1Cl>>O.O=C(ON1CC=C1Cl)C12[CH-][S+]1O2  47.6  +0.7